Computed reactions, easiest found (gas phase, electronic energies; reactants and products apart; closed-shell steps only; ±3 kJ/mol)

# CC(=O)OC(=O)CP(C)C.O=CO

| product | barrier (kJ/mol) | reaction energy (kJ/mol) | kind |
|---|---|---|---|
| CP(C)CC(=O)OC(C)(O)OC=O | 56 | -12 | addition |
| CC(=O)OC(O)(CP(C)C)OC=O | 62 | -13 | addition |

# CC(=O)OC(=O)CN(C)C.F

| product | barrier (kJ/mol) | reaction energy (kJ/mol) | kind |
|---|---|---|---|
| CC(=O)O.CN(C)CC(=O)F | 66 | -15 |  |
| CN(C)CC(=O)OC(C)(O)F | 165 | -18 | addition |

# C=C(C)/C(CN)=C(\C)Cl

| product | barrier (kJ/mol) | reaction energy (kJ/mol) | kind |
|---|---|---|---|
| CC1=C(CN)C(C)(Cl)C1 | 164 | 7 | ring closure (ring of 4) |
| C=C(Cl)C(CN)=C(C)C | 169 | 7 | [1,5] hydrogen shift |
| C=N.CC(C)=C=C(C)Cl | 254 | 143 |  |
| C=C(C)C(=C)C(=C)Cl.N | 299 | 61 | loss of ammonia |
| C/C(Cl)=C1/CNC1(C)C | 307 | 25 |  |
| C=C(C)[C@@]1([C@@H](C)Cl)CN1 | 323 | 40 |  |
| C.C=C=C(CN)C(=C)Cl | 387 | 144 | loss of methane |

# Br.CC(C)(C)CF

| product | barrier (kJ/mol) | reaction energy (kJ/mol) | kind |
|---|---|---|---|
| CC(C)(C)CBr.F | 178 | -35 |  |
| Br.C=C(C)C.CF | 297 | 111 | loss of fluoromethane |
| CBr.CC(C)CF | 330 | 24 |  |
| Br.CC/C(C)=C/F.[H][H] | 374 | 155 | loss of hydrogen |

# COCN.O[C@@]12NS[C@@H]1O2

| product | barrier (kJ/mol) | reaction energy (kJ/mol) | kind |
|---|---|---|---|
| COCN.O=C1NSC1O | 3 | -146 |  |

# COC(C)C(=N)SC

| product | barrier (kJ/mol) | reaction energy (kJ/mol) | kind |
|---|---|---|---|
| C/C=C(\N)SC.C=O | 259 | 79 | loss of formaldehyde |
| CO/C(C)=C(/N)SC | 378 | 45 | [1,3] hydrogen shift |
| CCOC.CSC#N | 413 | 70 |  |